Computed reactions, easiest found (gas phase, no zero-point energy; reactants and products apart; closed-shell steps only; ±0.03 eV)

{"reactant": "CC(C)=C=C=S.CC1OC=C1O", "reactions_ev": [{"product": "C[C@@H]1O[C@H](C(C)(C)C#CS)C1=O", "reaction_energy": -1.73, "barrier": 0.34, "type": "addition"}, {"product": "CC(C)=C=CS[C@@H]1O[C@@H](C)C1=O", "reaction_energy": -1.72, "barrier": 0.71, "type": "addition"}, {"product": "CC(C)C#CSOC1=COC1C", "reaction_energy": 0.07, "barrier": 2.59, "type": "addition"}]}

* * *

{"reactant": "O=C(CBr)C1COC1", "reactions_ev": [{"product": "C=CC(=O)CBr.C=O", "reaction_energy": 0.34, "barrier": 2.08, "type": "retro-[2+2] cycloaddition"}, {"product": "O/C(=C/Br)C1COC1", "reaction_energy": 0.43, "barrier": 2.88, "type": "[1,3] hydrogen shift"}, {"product": "C=C(CO)C(=O)CBr", "reaction_energy": -0.6, "barrier": 3.29}, {"product": "CBr.O=C=C1COC1", "reaction_energy": 1.42, "barrier": 4.04, "type": "loss of bromomethane"}]}

* * *

{"reactant": "CNC(C)(C)C(C)CN", "reactions_ev": [{"product": "C=C(C)C(C)CN.CN", "reaction_energy": 0.71, "barrier": 2.96, "type": "loss of methylamine"}, {"product": "C[NH2+]C(C)(C)[C-](C)CN", "reaction_energy": 2.57, "barrier": 3.07, "type": "[1,3] hydrogen shift"}, {"product": "CCCN.CN=C(C)C", "reaction_energy": 0.57, "barrier": 4.25}, {"product": "C=N.CCC(C)(C)NC", "reaction_energy": 0.88, "barrier": 4.54}]}